Computed reactions and their energies (gas phase, no zero-point energy; reactants and products apart; machine-learned potential, ±0.8 kcal/mol)

reactant: O=[C:1](CCF)[Cl:2].c1cc[nH:3]c1
product: O=[C:1](CCF)[n:3]1cccc1.[ClH:2]
bonds: broken C1-Cl2, N3-H4; formed C1-N3, Cl2-H4
reaction energy: -6.4 kcal/mol

reactant: O=[C:1](CCF)[Cl:2].c1c[cH:3][cH:4][nH]1
product: O=[C:1](CCF)[C@H:3]1C=CN[C@H:4]1[Cl:2]
bonds: broken C1-Cl2; formed C1-C3, Cl2-C4
reaction energy: 3.1 kcal/mol

reactant: FCC[C:1](Cl)=[O:2].c1c[cH:4][nH][cH:3]1
product: FCC[C@@:1]1(Cl)[O:2][C@@H:3]2C=C[C@H:4]1N2
bonds: formed C1-C4, O2-C3
reaction energy: 19.7 kcal/mol

reactant: FCC[C:1](Cl)=[O:2].c1cc[nH:3]c1
product: FCC[C:1](Cl)([OH:2])[n:3]1cccc1
bonds: broken N3-H4; formed C1-N3, O2-H4
reaction energy: -4.2 kcal/mol

reactant: FCC[C:1](Cl)=[O:2].c1c[nH:4]c[cH:3]1
product: FCC[C@@:1](Cl)([OH:2])[C@H:3]1C=C[N:4]=C1
bonds: broken N4-H5; formed C1-C3, O2-H5
reaction energy: 10.0 kcal/mol